Computed reactions, easiest found (gas phase, no zero-point energy; reactants and products apart; closed-shell steps only; from a machine-learned potential)

OC(CBr)/C(CCP)=N/S

| product | barrier (kcal/mol) | reaction energy (kcal/mol) | kind |
|---|---|---|---|
| OC(CBr)/C(=C/CP)N=[SH2] | 60.3 ± 0.7 | 47.1 ± 0.7 | [1,4] hydrogen shift |
| O/C(CBr)=C(\CCP)NS | 62.5 ± 0.7 | 7.3 ± 0.7 | [1,3] hydrogen shift |
| Br.C=C(O)/C(CCP)=N/S | 63.3 ± 0.7 | 17.4 ± 0.7 | loss of hydrogen bromide |
| C=C(N=S)C(O)CBr.CP | 75.9 ± 0.7 | 42.5 ± 2.1 |  |
| CBr.O=C/C(CCP)=N/S | 93.2 ± 0.7 | 13.4 ± 0.7 | loss of bromomethane |
| O=CCBr.PCC/C=N\S | 95.1 ± 0.7 | 21.7 ± 0.7 |  |

CCC/N=C(\OC=O)OCC

| product | barrier (kcal/mol) | reaction energy (kcal/mol) | kind |
|---|---|---|---|
| C=O.CC/C=N/C(=O)OCC | 48.6 ± 0.8 | 15.7 ± 0.8 | loss of formaldehyde |
| C=O.CC/C=N\C(=O)OCC | 50.1 ± 0.8 | 16.9 ± 0.8 | loss of formaldehyde |

CC[C@@H]1O[C@@H](Br)CON1C

| product | barrier (kcal/mol) | reaction energy (kcal/mol) | kind |
|---|---|---|---|
| Br.CCC1OC=CON1C | 45.9 ± 0.7 | 18.1 ± 0.7 | loss of hydrogen bromide |
| C=N[C@H](CC)O[C@@H](Br)CO | 58.1 ± 0.7 | -22.2 ± 0.7 |  |
| CC[C@@]1(NC)OC[C@H](Br)O1 | 77.9 ± 0.7 | -39.0 ± 0.7 |  |
| CCN(C)[C@H]1OC[C@H](Br)O1 | 78.1 ± 0.7 | -29.7 ± 0.7 |  |
| CCC(O)N(C)O/C=C/Br | 90.7 ± 0.7 | 12.1 ± 0.7 |  |

C#CCC(C)(OC=O)C(C)=N

| product | barrier (kcal/mol) | reaction energy (kcal/mol) | kind |
|---|---|---|---|
| C=C=CN/C(C)=C(\C)OC=O | 46.7 ± 0.8 | 11.6 ± 0.8 | [3,3] sigmatropic shift |
| C#C/C=C(/C)C(C)=N.O=CO | 48.4 ± 0.8 | 11.0 ± 0.8 | loss of formic acid |
| C=C(OC=O)C(C)=N.C=C=C | 63.4 ± 0.8 | 25.4 ± 0.8 |  |
| C#CCC(C)(OC=O)C(=C)N | 70.8 ± 0.8 | 4.8 ± 0.8 | [1,3] hydrogen shift |
| C#CCC(C)(O)/C(C)=N\C=O | 77.7 ± 0.8 | 6.2 ± 0.8 |  |

C/C(Cl)=C(/CN)OF

| product | barrier (kcal/mol) | reaction energy (kcal/mol) | kind |
|---|---|---|---|
| CC(F)(Cl)C(=O)CN | 10.5 ± 2.1 | -88.7 ± 0.6 | [1,3] shift of a group |
| C=C(Cl)C(=O)CN.F | 12.6 ± 2.1 | -72.8 ± 0.6 | loss of hydrogen fluoride |

C=C(O)OCN.NC(=O)CCS

| product | barrier (kcal/mol) | reaction energy (kcal/mol) | kind |
|---|---|---|---|
| CC(O)(OCN)OC(=N)CCS | 26.8 ± 0.8 | -8.7 ± 0.8 | addition |
| C=C(OCN)OC(=O)CCS.N | 42.4 ± 0.8 | 7.9 ± 0.8 |  |
| NCOC(=O)COC(N)CCS | 67.8 ± 0.9 | -5.3 ± 0.8 | addition |